Computed reactions, easiest found (gas phase, electronic energies; relative to separate molecules; products apart, ions in contact; closed-shell steps only)

CSC1=CC(=O)C=CC1=O.S
→ CSC1=CC(O)(S)C=CC1=O: activation energy 33 ± 2 kcal/mol; reaction energy -1 ± 1 kcal/mol  (addition)
→ CSC1=CC(=O)C=CC1(O)S: activation energy 38 ± 2 kcal/mol; reaction energy -3 ± 1 kcal/mol  (addition)
→ CSC1=CC(=O)C=CC1=[OH+].[SH-]: activation energy 38 ± 2 kcal/mol; reaction energy 36 ± 2 kcal/mol  (hydrogen transfer between molecules)
→ CSC1=CC(=O)CC(S)C1=O: activation energy 54 ± 1 kcal/mol; reaction energy -13 ± 1 kcal/mol  (addition)
→ CSC1=CC(=O)C(S)CC1=O: activation energy 54 ± 1 kcal/mol; reaction energy -13 ± 1 kcal/mol  (addition)
→ CS[C@H]1C(=O)C=CC(=O)[C@@H]1S: activation energy 55 ± 1 kcal/mol; reaction energy -11 ± 1 kcal/mol  (addition)

---

N=CC1=C(C(O)=S)OC1=O
→ N=CC(=C=O)C(=O)C(O)=S: activation energy 3 ± 1 kcal/mol; reaction energy -13 ± 1 kcal/mol  (ring opening)
→ N=CC1=C(C(=O)S)OC1=O: activation energy 31 ± 1 kcal/mol; reaction energy -2 ± 1 kcal/mol  ([1,3] hydrogen shift)

---

C[C@H]1NCC[C@@H]1P
→ C=CC(P)CCN: activation energy 68 ± 1 kcal/mol; reaction energy 14 ± 1 kcal/mol
→ C[C@H]1[NH2+]C[CH-][C@@H]1P: activation energy 75 ± 1 kcal/mol; reaction energy 68 ± 1 kcal/mol  (hydrogen shift)
→ CCNCCC=P: activation energy 83 ± 1 kcal/mol; reaction energy 17 ± 1 kcal/mol
→ C/C=N/CCCP: activation energy 100 ± 1 kcal/mol; reaction energy 9 ± 1 kcal/mol
→ C/C=N\CCCP: activation energy 102 ± 1 kcal/mol; reaction energy 12 ± 1 kcal/mol
→ C=N[C@H](C)[C@H](C)P: activation energy 105 ± 1 kcal/mol; reaction energy 12 ± 1 kcal/mol
→ PC1CCNCC1: activation energy 116 ± 1 kcal/mol; reaction energy -2 ± 1 kcal/mol

---

N[C@]1(N=O)C(=S)N[C@H]1O
→ N/C(=C/O)N=O.N=C=S: activation energy 37 ± 1 kcal/mol; reaction energy 5 ± 1 kcal/mol  (retro-[2+2] cycloaddition)
→ N/C(N=O)=C(/S)NC=O: activation energy 41 ± 1 kcal/mol; reaction energy -15 ± 1 kcal/mol
→ N=C(S)C(N)(C=O)N=O: activation energy 42 ± 1 kcal/mol; reaction energy 3 ± 1 kcal/mol
→ N[C@]1(N=O)C(S)=N[C@H]1O: activation energy 53 ± 1 kcal/mol; reaction energy 16 ± 1 kcal/mol  ([1,3] hydrogen shift)

---

NC1=CC(=O)C=CC1=O.Oc1ccccc1
→ N[C@]12C(=O)C=CC(=O)[C@H]1[C@@]1(O)C=C[C@@H]2C=C1: activation energy 34 ± 1 kcal/mol; reaction energy 16 ± 1 kcal/mol  ([4+2] cycloaddition)
→ NC1=CC(=O)CC(Oc2ccccc2)C1=O: activation energy 52 ± 1 kcal/mol; reaction energy -8 ± 1 kcal/mol  (addition)

---

CN.O=C1C=CC(=O)C(C2CCC2)=C1
→ CNC1(C2CCC2)CC(=O)C=CC1=O: activation energy 40 ± 1 kcal/mol; reaction energy -12 ± 1 kcal/mol  (addition)
→ CNC1CC(=O)C=C(C2CCC2)C1=O: activation energy 40 ± 1 kcal/mol; reaction energy -13 ± 1 kcal/mol  (addition)
→ CNC1CC(=O)C(C2CCC2)=CC1=O: activation energy 40 ± 1 kcal/mol; reaction energy -16 ± 1 kcal/mol  (addition)

---

Br.O=C1C=CC(=O)C(S)=C1
→ O=C1C=CC(O)(Br)C(S)=C1: activation energy 22 ± 1 kcal/mol; reaction energy -5 ± 1 kcal/mol  (addition)
→ O=C1C=CC(=O)C(S)(Br)C1: activation energy 29 ± 1 kcal/mol; reaction energy -8 ± 1 kcal/mol  (addition)
→ O=C1CC(Br)C(=O)C=C1S: activation energy 41 ± 1 kcal/mol; reaction energy -14 ± 1 kcal/mol  (addition)

---

CC1SCCC1=O
→ CC1[SH+]CC=C1[O-]: activation energy 65 ± 1 kcal/mol; reaction energy 58 ± 1 kcal/mol  (hydrogen shift)
→ CC1SCC=C1O: activation energy 73 ± 1 kcal/mol; reaction energy 10 ± 1 kcal/mol  ([1,3] hydrogen shift)
→ CC1=C(O)CCS1: activation energy 74 ± 1 kcal/mol; reaction energy 10 ± 1 kcal/mol  ([1,3] hydrogen shift)
→ C=CSCCC=O: activation energy 84 ± 1 kcal/mol; reaction energy 25 ± 1 kcal/mol
→ CCSCC=C=O: activation energy 87 ± 1 kcal/mol; reaction energy 25 ± 1 kcal/mol

---

C=[O+][O-].O=C1C=CC(=O)C(C2CO2)=C1
→ O=C1C=CC(=O)[C@]2([C@H]3CO3)OOC[C@H]12: activation energy -7 ± 1 kcal/mol; reaction energy -56 ± 1 kcal/mol  ([3+2] cycloaddition)
→ O=C1C([C@@H]2CO2)=CC(=O)[C@H]2COO[C@@H]12: activation energy -3 ± 1 kcal/mol; reaction energy -56 ± 1 kcal/mol  ([3+2] cycloaddition)
→ O=C1C([C@H]2CO2)=CC(=O)[C@H]2COO[C@@H]12: activation energy -3 ± 1 kcal/mol; reaction energy -56 ± 1 kcal/mol  ([3+2] cycloaddition)
→ O=C1C=CC(=O)C(C2COCOO2)=C1: activation energy 21 ± 1 kcal/mol; reaction energy -70 ± 1 kcal/mol

---

CP(C)C1=CC(=O)C=CC1=O.Cl
→ CP(C)C1=CC(O)(Cl)C=CC1=O: activation energy 23 ± 1 kcal/mol; reaction energy -4 ± 1 kcal/mol  (addition)
→ CP(C)C1(Cl)CC(=O)C=CC1=O: activation energy 42 ± 1 kcal/mol; reaction energy -11 ± 1 kcal/mol  (addition)
→ CP(C)[C@H]1C(=O)C=CC(=O)[C@@H]1Cl: activation energy 45 ± 1 kcal/mol; reaction energy -11 ± 1 kcal/mol  (addition)
→ CP(C)C1=CC(=O)CC(Cl)C1=O: activation energy 45 ± 1 kcal/mol; reaction energy -13 ± 1 kcal/mol  (addition)
→ CP(C)C1=CC(=O)C(Cl)CC1=O: activation energy 47 ± 1 kcal/mol; reaction energy -12 ± 1 kcal/mol  (addition)

---

C#C[C@H]1O[C@@H]1C.O[C@@H]1C=N[C@H]1Cl
→ C[C@H]1O[C@@H]1/C=C/[C@@H]1N=C(Cl)[C@@H]1O: activation energy 28 ± 1 kcal/mol; reaction energy -47 ± 1 kcal/mol  (addition)
→ C[C@H]1O[C@@H]1/C=C/O[C@@H]1C=N[C@H]1Cl: activation energy 51 ± 1 kcal/mol; reaction energy -34 ± 1 kcal/mol  (addition)

---

O=C1C=CC(=O)C(OC(F)(F)F)=C1.O=CO
→ O=COC1(O)C=CC(=O)C=C1OC(F)(F)F: activation energy 14 ± 1 kcal/mol; reaction energy -3 ± 1 kcal/mol  (addition)
→ O=COC1CC(=O)C=C(OC(F)(F)F)C1=O: activation energy 41 ± 1 kcal/mol; reaction energy -8 ± 1 kcal/mol  (addition)
→ O=CO[C@H]1C(=O)C=CC(=O)[C@@H]1OC(F)(F)F: activation energy 42 ± 1 kcal/mol; reaction energy -6 ± 1 kcal/mol  (addition)
→ O=COC1CC(=O)C(OC(F)(F)F)=CC1=O: activation energy 61 ± 1 kcal/mol; reaction energy -7 ± 1 kcal/mol  (addition)